Easiest reactions found, calculated (gas phase, electronic energies; reactants and products apart; closed-shell steps only; machine-learned potential)

Start: C=C1CC(C)OCN1
- CC1=NCOC(C)C1: ΔE -8 ± 1 kcal/mol, activation energy 60 ± 1 kcal/mol
- C=NC(=C)CC(C)O: ΔE 11 ± 1 kcal/mol, activation energy 66 ± 1 kcal/mol
- C=CCC(=C)NCO: ΔE 13 ± 1 kcal/mol, activation energy 73 ± 1 kcal/mol
- C=C1[CH-]C(C)OC[NH2+]1: ΔE 58 ± 1 kcal/mol, activation energy 78 ± 1 kcal/mol
- C=C(/C=C/C)NCO: ΔE 9 ± 1 kcal/mol, activation energy 78 ± 1 kcal/mol
- [CH-]=C1CC(C)OC[NH2+]1: ΔE 74 ± 1 kcal/mol, activation energy 79 ± 1 kcal/mol
- C[C@@H]1C[C@@]2(CN2)CO1: ΔE 15 ± 1 kcal/mol, activation energy 86 ± 2 kcal/mol
Start: C/C(N)=C1/BC1.CO/C=N/O
- COCN(O)C(C)(N)C1=CB1: ΔE -14 ± 1 kcal/mol, activation energy 37 ± 1 kcal/mol
- C=C([BH2-][O+](C)/C=N/O)C(C)=N: ΔE -25 ± 1 kcal/mol, activation energy 46 ± 1 kcal/mol
Start: OC(F)(F)C12C=C1O2
- FC1(F)OC12C=CO2: ΔE -34 ± 1 kcal/mol, activation energy 22 ± 1 kcal/mol
- C#CC(O)(F)F.[C-]#[O+]: ΔE -59 ± 1 kcal/mol, activation energy 30 ± 1 kcal/mol
- F.O=C(F)C12C=C1O2: ΔE 8 ± 1 kcal/mol, activation energy 48 ± 1 kcal/mol
Start: C=CC#CO/C=C\CF
- C=CC(=C=O)/C=C\CF: ΔE -42 ± 1 kcal/mol, activation energy 50 ± 2 kcal/mol
- FC[C@@H]1CC=C=C2O[C@@H]21: ΔE 21 ± 1 kcal/mol, activation energy 52 ± 1 kcal/mol
Start: ClCN1CC=NC1
- ClCn1ccnc1.[H][H]: ΔE 11 ± 1 kcal/mol, activation energy 55 ± 1 kcal/mol
- C=NC/C=N/CCl: ΔE 17 ± 1 kcal/mol, activation energy 66 ± 1 kcal/mol
- [C-]#[N+]CN(C)CCl: ΔE 20 ± 1 kcal/mol, activation energy 73 ± 1 kcal/mol
- C=NC/N=C\CCl: ΔE 20 ± 1 kcal/mol, activation energy 78 ± 1 kcal/mol
- C=CNC/N=C/Cl: ΔE 15 ± 1 kcal/mol, activation energy 93 ± 2 kcal/mol
Start: N[C@@H]1C2=NC(=O)[C@@H]1NC2
- C=C(N=C=O)C(N)C=N: ΔE -47 ± 1 kcal/mol, activation energy 23 ± 2 kcal/mol
- N[C@@H]1C2=CN[C@H]1C(=O)N2: ΔE 8 ± 1 kcal/mol, activation energy 69 ± 2 kcal/mol
- N[C@@H]1[C@@]23CN[C@@]12C(O)=N3: ΔE 31 ± 1 kcal/mol, activation energy 77 ± 1 kcal/mol
Start: OC[C@@H]1CCC=C[C@@H]1F
- F.OCC1C=CC=CC1: ΔE 13 ± 1 kcal/mol, activation energy 62 ± 1 kcal/mol
- F[C@H]1C[C@@H]2CC[C@H]1CO2: ΔE -6 ± 1 kcal/mol, activation energy 67 ± 1 kcal/mol
- C=C/C=C/F.C=CCO: ΔE 47 ± 1 kcal/mol, activation energy 69 ± 1 kcal/mol
- C=O.FC1C=CCCC1: ΔE 20 ± 1 kcal/mol, activation energy 97 ± 1 kcal/mol
Start: C=C=CC1(C)C[SiH2]C1
- C#CC[SiH2]CC(=C)C: ΔE -3 ± 1 kcal/mol, activation energy 58 ± 2 kcal/mol
Start: CC(CF)(NO)SP
- CC(CF)([NH2+][O-])SP: ΔE 21 ± 1 kcal/mol, activation energy 52 ± 1 kcal/mol
- CC(O)(CF)NSP: ΔE -26 ± 1 kcal/mol, activation energy 56 ± 1 kcal/mol
- CC(=N)CF.O[PH2]=S: ΔE -45 ± 1 kcal/mol, activation energy 59 ± 2 kcal/mol
Start: C=CC(N)(CC)ONC
- C=CC(=N)CC.CNO: ΔE 14 ± 1 kcal/mol, activation energy 54 ± 1 kcal/mol
- C=CC(N)(O)CC.C=N: ΔE -17 ± 1 kcal/mol, activation energy 60 ± 1 kcal/mol
- CCC1(N)CCCNO1: ΔE -22 ± 1 kcal/mol, activation energy 98 ± 1 kcal/mol
- CNOC1(N)CCCC1: ΔE -17 ± 1 kcal/mol, activation energy 103 ± 1 kcal/mol
Start: C#C[C@@H]1C=CCC[C@H]1S(C)(=O)=O
- C=C1[C@@H]2C=CCC[C@]12S(C)(=O)=O: ΔE 1 ± 1 kcal/mol, activation energy 83 ± 2 kcal/mol
- CS1(=O)=CCC/C=C\C=C=CO1: ΔE 57 ± 1 kcal/mol, activation energy 83 ± 1 kcal/mol
- C=S1(=O)OC=CC2C=CCCC21: ΔE 22 ± 1 kcal/mol, activation energy 108 ± 1 kcal/mol
- CS1(=O)=C2CCC=CC2C=CO1: ΔE 29 ± 1 kcal/mol, activation energy 109 ± 1 kcal/mol
Start: NC(=O)C1CC=CCC1
- N=C(O)C1CC=CCC1: ΔE 11 ± 1 kcal/mol, activation energy 45 ± 1 kcal/mol
- C=CC1CCC=C(N)O1: ΔE 32 ± 1 kcal/mol, activation energy 63 ± 1 kcal/mol
- N[C@@]1(O)[C@@H]2CC=C[C@H]1C2: ΔE 33 ± 1 kcal/mol, activation energy 65 ± 1 kcal/mol
- N[C@@]1(O)[C@@H]2C=C[C@H]1CC2: ΔE 22 ± 1 kcal/mol, activation energy 66 ± 1 kcal/mol
- C=C/C=C\C/C=C(/N)O: ΔE 41 ± 1 kcal/mol, activation energy 69 ± 1 kcal/mol
- O=C1N[C@H]2CC[C@@H]1CC2: ΔE -9 ± 1 kcal/mol, activation energy 77 ± 1 kcal/mol
- N[C@@H]1O[C@H]2C=CC[C@@H]1C2: ΔE 20 ± 1 kcal/mol, activation energy 79 ± 1 kcal/mol
- N[C@@H]1O[C@H]2C=C[C@@H]1CC2: ΔE 24 ± 1 kcal/mol, activation energy 91 ± 1 kcal/mol